Easiest reactions found, calculated (gas phase, electronic energies; products apart; closed-shell steps only)

Reactions of CC(O)C[SiH2]NCN
1. C=CC.NCN[SiH2]O; barrier 137 ± 2 kJ/mol, ΔE -49 ± 2 kJ/mol
2. C=N[SiH2]CC(C)O.N; barrier 219 ± 2 kJ/mol, ΔE 75 ± 2 kJ/mol
3. C=N.CC(O)C[SiH2]N; barrier 254 ± 2 kJ/mol, ΔE 69 ± 2 kJ/mol
4. C/C=C/[SiH2]NCN.O; barrier 268 ± 2 kJ/mol, ΔE 52 ± 2 kJ/mol
5. C.NCN[SiH2]CC=O; barrier 372 ± 2 kJ/mol, ΔE 42 ± 2 kJ/mol


Reactions of C[C@]12ONC[C@H]1O2
1. CC1ONCC1=O; barrier 167 ± 2 kJ/mol, ΔE -63 ± 2 kJ/mol
2. CC(=O)OCC=N; barrier 181 ± 9 kJ/mol, ΔE -226 ± 2 kJ/mol
3. C=C1ONCC1O; barrier 203 ± 2 kJ/mol, ΔE -18 ± 2 kJ/mol
4. CC(=O)OC1CN1; barrier 206 ± 9 kJ/mol, ΔE -161 ± 2 kJ/mol
5. CC(=O)C1CNO1; barrier 252 ± 2 kJ/mol, ΔE 22 ± 2 kJ/mol
6. CC(=O)C/C=[NH+]\[O-]; barrier 261 ± 2 kJ/mol, ΔE -48 ± 2 kJ/mol
7. C=C1OC1CNO; barrier 355 ± 2 kJ/mol, ΔE 112 ± 2 kJ/mol